Isomers by computed energy, kcal/mol (gas phase, electronic energies; best shapes found; ±0.7 kcal/mol)

C[C@H](Cl)[C@H](C)C(=O)OCCl < C/C(=C(\O)OCCl)C(C)Cl < C/C=C(/C)C(O)(Cl)OCCl
0, 27, 28